Addition, calculated (gas phase, no zero-point energy; relative to separate molecules; closed-shell steps only; ±0.7 kcal/mol)

barrier, reaction energy in kcal/mol
- O=CC1=CC(=O)OC1=O.c1cc[nH]c1 → O=C1OC(=O)[C@@H]([C@H]2C=CC=[NH+]2)/C1=C/[O-]: 17.4, 16.2
- CC(=O)O.COC(=O)C1=CC(=O)OC1=O → COC(=O)[C@@H]1C(=O)OC(=O)[C@H]1OC(C)=O: 25.5, -11.7
- CS(=O)C1=CC(=O)OC1=O.Cl → CS(=O)C1=CC(=O)OC1(O)Cl: 29.6, 0.8
- CC(C)(C)C1=CC(=O)OC1=O.O=CO → CC(C)(C)C1(OC=O)CC(=O)OC1=O: 36.1, -8.4
- CCO.O=C1C=C(C(=O)O)C(=O)O1 → CCO[C@@H]1C(=O)OC(=O)[C@H]1C(=O)O: 39.2, -13.2
- CS.O=C1C=C([SiH3])C(=O)O1 → CSC1([SiH3])CC(=O)OC1=O: 44.6, -19.6
- BO.O=C1C=C([N+](=O)[O-])C(=O)O1 → O=C1CC([N+](=O)[O-])=C(OBO)O1: 54.3, -52.8
- F.O=C1C=C(CCl)C(=O)O1 → O=C1OC(=O)[C@@H](CCl)[C@@H]1F: 57.2, -4.5
- F.NCC1=CC(=O)OC1=O → NC[C@@H]1C(=O)OC(=O)[C@H]1F: 58.3, -4.1
- BO.C#CC1=CC(=O)OC1=O → C#CC1C=C(OBO)OC1=O: 61.9, -35.2